Computed reactions and their energies (gas phase, electronic energies; products apart; closed-shell steps only)

Start: C/C=N/C(=C\C)NPC
  C=C/C(=N\CC)NPC   energy change -0.09 ± 0.03 eV
  CCC1=NC(C)P(C)N1   energy change -1.32 ± 0.03 eV
  C=[PH]=[NH+]/C(=C/C)[N-]CC   energy change 2.50 ± 0.09 eV
  C/C=C1\NC(C)P(C)N1   energy change -0.77 ± 0.03 eV

Start: CC[C@@]1([C@@H](C)N)O[C@@H]1C
  C[CH-]/[O+]=C(/CC)C(C)N   energy change 2.03 ± 0.03 eV
  CC[C@H](C(C)=O)[C@@H](C)N   energy change -0.99 ± 0.03 eV
  C=C[C@](O)(CC)[C@@H](C)N   energy change -0.44 ± 0.03 eV
  C/C=C(/[C@@H](C)N)[C@@H](C)O   energy change -0.45 ± 0.03 eV
  CC/C(=C(/C)N)C(C)O   energy change -0.58 ± 0.03 eV
  CC[C@@H](C)C(=O)[C@@H](C)N   energy change -1.02 ± 0.03 eV

Start: C/C=C(\C)C(F)([SiH3])C=O
  C=C[C@@]1(C)[C@@H](O)[C@@]1(F)[SiH3]   energy change 0.80 ± 0.03 eV
  C=C1[C@@H](C)[C@@H](O)[C@]1(F)[SiH3]   energy change 0.55 ± 0.03 eV
  C=C[C@@]1(C)[C@@H](O)[C@]1(F)[SiH3]   energy change 0.92 ± 0.03 eV
  C=C=CC.O/C=C(\F)[SiH3]   energy change 1.76 ± 0.03 eV
  C=C1[C@@H](C)OC[C@]1(F)[SiH3]   energy change 0.04 ± 0.03 eV
  C=C1[C@@H](C)OC[C@@]1(F)[SiH3]   energy change 0.03 ± 0.03 eV

Start: CSC(C)(P)C(C)(C)O
  CC(=P)C(C)(C)O.CS   energy change 0.89 ± 0.03 eV
  C=C(SC)C(C)(C)O.P   energy change 1.05 ± 0.03 eV
  C=C(P)C(C)(C)O.CS   energy change 1.00 ± 0.03 eV
  C=C(C)C(C)(P)SC.O   energy change 0.59 ± 0.03 eV
  CC(C)=O.CSC(C)P   energy change 0.40 ± 0.03 eV
  C.CSC(C)(P)C(C)=O   energy change 0.28 ± 0.03 eV

Start: C=NOC(=C)/C(F)=N/CC
  C#N.CC/N=C(\F)C(C)=O   energy change -1.65 ± 0.03 eV
  C=C=C(F)N(CC)CN=O   energy change 1.68 ± 0.03 eV
  C=NO/C(C)=C(F)\N=C\C   energy change 0.13 ± 0.03 eV
  C=NO/C(C)=C(\F)N1CC1   energy change 1.11 ± 0.03 eV

Start: C[C@@]1(F)C[C@@]1(F)CF
  C/C(CF)=C(/F)CF   energy change -0.35 ± 0.02 eV
  CC(F)C/C(F)=C/F   energy change -0.44 ± 0.02 eV
  C=C1CC1(F)CF.F   energy change 0.99 ± 0.02 eV
  CC1=CC1(F)CF.F   energy change 1.04 ± 0.02 eV
  CC1(F)C=C1CF.F   energy change 1.13 ± 0.02 eV
  CC(C)(F)/C(F)=C/F   energy change -0.48 ± 0.02 eV
  CC1(F)C/C1=C\F.F   energy change 0.87 ± 0.02 eV
  CC1(F)C/C1=C/F.F   energy change 0.89 ± 0.02 eV

Start: C[C@@H]1O[C@](C)(F)OC(=O)S1
  CC(=O)OC(C)SC(=O)F   energy change -0.34 ± 0.03 eV
  C=C1OC(=O)SC(C)O1.F   energy change 1.10 ± 0.03 eV
  C=COC(C)(F)OC(O)=S   energy change 1.04 ± 0.03 eV
  CC(=S)OC(C)(F)OC=O   energy change 0.51 ± 0.03 eV

Start: C/C=C(\CF)C(Br)(CO)OC
  Br.C/C=C(CF)/C(=C/O)OC   energy change 0.65 ± 0.03 eV
  C=O.CC/C(CF)=C(\Br)OC   energy change 0.93 ± 0.03 eV
  C=O.CC/C(CF)=C(/Br)OC   energy change 0.96 ± 0.03 eV
  C=CC(=C)C(Br)(CO)OC.F   energy change 0.64 ± 0.03 eV
  C/C=C(CF)/C(Br)=C\O.CO   energy change 0.83 ± 0.03 eV